Calculated barriers for different R in [R]Cc1ccccc1 (gas phase, electronic energies; closed-shell steps only; lowest routes found)

R = acetoxy: CC(=O)OCc1ccccc1 → CC(=O)OCC1=C=CC=CC1

| R | barrier (kJ/mol) | reaction energy (kJ/mol) |
|---|---|---|
| fluoromethyl | 446 ± 3 | 317 ± 3 |
| acetoxy | 456 ± 2 | 318 ± 2 |
| ethyl | 452 ± 2 | 318 ± 2 |
| H | 455 ± 1 | 317 ± 1 |
| isopropyl | 455 ± 2 | 318 ± 2 |
| tert-butyl | 456 ± 2 | 317 ± 2 |